Calculated reactions (gas phase, no zero-point energy; relative to separate molecules; from a machine-learned potential)

reaction, barrier (kcal/mol)
CC/C(Br)=N/O.O=C1CC(S)O1>>CC/C(Br)=N/OC(=O)CC(O)S  35.2 ± 0.8
CC/C(Br)=N/O.O=C1CC(S)O1>>CC[C@@](Br)(N=O)[C@]1(O)C[C@@H](S)O1  43.1 ± 0.8
CC/C(Br)=N/O.O=C1CC(S)O1>>CC[C@@](Br)(N=O)[C@@]1(O)C[C@@H](S)O1  45.5 ± 0.9
CC/C(Br)=N/O.O=C1CC(S)O1>>CC[C@@](Br)(N=O)O[C@H]1C[C@H](S)O1  71.8 ± 0.8
C#CS[C@@H](N)[C@@H]1CO[C@]1(O)F>>C=C=S.N=C[C@@H]1CO[C@]1(O)F  27.5 ± 0.8
C#CS[C@@H](N)[C@@H]1CO[C@]1(O)F>>C#CS[C@@H](N)[C@H](CO)C(=O)F  43.8 ± 0.8
C=[N+]=[N-].[N-]=[N+]=NC(=O)CC(F)(F)F>>[N-]=[N+]=NC1(CC(F)(F)F)N=NCO1  24.1 ± 0.9
C=[N+]=[N-].[N-]=[N+]=NC(=O)CC(F)(F)F>>[N-]=NCN=[N+]=NC(=O)CC(F)(F)F  30.2 ± 1.0
C=[N+]=[N-].[N-]=[N+]=NC(=O)CC(F)(F)F>>O/C(CC(F)(F)F)=N\n1cnnn1  37.6 ± 0.9
C=[N+]=[N-].[N-]=[N+]=NC(=O)CC(F)(F)F>>C=[N+](N=[N+]=[N-])/N=C(\[O-])CC(F)(F)F  40.0 ± 0.9
C=[N+](C)[O-].[N-]=[N+]=NC(=O)CC(=O)O>>CN1COC(CC(=O)O)(N=[N+]=[N-])O1  13.0 ± 0.9
C=[N+](C)[O-].[N-]=[N+]=NC(=O)CC(=O)O>>CN1COC(O)(CC(=O)N=[N+]=[N-])O1  16.0 ± 0.9
C=[N+](C)[O-].[N-]=[N+]=NC(=O)CC(=O)O>>CN(CN=[N+]=[N-])OC(=O)CC(=O)O  25.9 ± 0.9
CSCC(=O)N=[N+]=[N-]>>CSCc1nnno1  18.8 ± 0.6
CSCC(=O)N=[N+]=[N-]>>CSCN=C=O.N#N  27.4 ± 0.6
CSCC(=O)N=[N+]=[N-]>>C=C(O)N=[N+]=[N-].C=S  53.5 ± 0.6
CSCC(=O)N=[N+]=[N-]>>CSC=C=O.[N-]=[N+]=N  58.5 ± 0.6
CSCC(=O)N=[N+]=[N-]>>CSC1O/C1=N/[NH+]=[N-]  85.7 ± 0.7
CSCC(=O)N=[N+]=[N-]>>CN=[N+]=NC(=O)C[S-]  85.8 ± 0.6
CSCC(=O)N=[N+]=[N-]>>C[S-].O=C1CN=[N+]=N1  89.2 ± 2.1
CSCC(=O)N=[N+]=[N-]>>CSN1CC(=O)N=N1  91.5 ± 0.6
C=C(Br)C(N)(F)CC>>C=C(Br)C(=N)CC.F  42.2 ± 0.6
C=C(Br)C(N)(F)CC>>C=C(Br)/C(N)=C\C.F  45.0 ± 0.6
C=C(Br)C(N)(F)CC>>Br.C#CC(N)(F)CC  73.9 ± 0.6
C=C(Br)C(N)(F)CC>>CC[C@@]1(F)N[C@@]1(C)Br  75.0 ± 0.6
C=C(Br)C(N)(F)CC>>C=C(Br)/C(F)=C\C.N  81.0 ± 0.6
C=C(Br)C(N)(F)CC>>C=CBr.CCC(=N)F  83.0 ± 0.7
C=C(Br)C(N)(F)CC>>C=C(Br)C(=N)F.CC  108.8 ± 0.6